Computed reactions and their energies (gas phase, electronic energies; products apart; closed-shell steps only; ±0.6 kcal/mol)

CC/C(F)=C/C(F)CC
→ C/C=C/C=C(\F)CC.F: ΔE 9.4 kcal/mol  (loss of hydrogen fluoride)
→ C=C.CCC(F)/C=C/F: ΔE 31.5 kcal/mol  (loss of ethylene)
→ C=C.CCC(F)/C=C\F: ΔE 31.6 kcal/mol  (loss of ethylene)
→ CCC=C=C(F)CC.F: ΔE 29.2 kcal/mol  (loss of hydrogen fluoride)
→ CC[C@@H](F)[C@@H]1[C@@H](C)[C@@H]1F: ΔE 10.9 kcal/mol
→ CC[C@@]1(F)CC[C@H](F)C1: ΔE -16.6 kcal/mol

C=COC(C)(P)/C=C/C
→ C/C(P)=C/C(C)CC=O: ΔE -19.3 kcal/mol  ([3,3] sigmatropic shift)
→ C/C=C/C(C)=P.CC=O: ΔE -3.7 kcal/mol  (loss of acetaldehyde)
→ C=C(P)/C=C/C.CC=O: ΔE 0.4 kcal/mol  (loss of acetaldehyde)
→ C=C=O.CC/C=C(/C)P: ΔE 2.9 kcal/mol  (loss of ketene)
→ CC=C=C(C)P.CC=O: ΔE 12.5 kcal/mol  (loss of acetaldehyde)

CC1(N)C=C(Cl)NC1=O
→ CC(=O)/C(N)=C\C(=N)Cl: ΔE 14.2 kcal/mol
→ C/C(N)=C/C(=N)Cl.[C-]#[O+]: ΔE 8.7 kcal/mol  (retro-[4+1] cycloaddition)
→ CC1([NH3+])C=C(Cl)N=C1[O-]: ΔE 29.6 kcal/mol  ([1,4] hydrogen shift)
→ CC1(N)C=C(Cl)N=C1O: ΔE 13.7 kcal/mol  ([1,3] hydrogen shift)
→ C[C@@]12C=C(Cl)N[C@]1(O)N2: ΔE 32.1 kcal/mol
→ CC1(N)C=C=NC1=O.Cl: ΔE 79.9 kcal/mol  (loss of hydrogen chloride)

C=NN(C)/C(F)=C(\C)N
→ C#N.C/N=C(\F)C(C)N: ΔE -19.5 kcal/mol  (loss of hydrogen cyanide)
→ C/N=[N+](/C)[C-](F)C(C)=N: ΔE 21.6 kcal/mol  ([1,6] hydrogen shift)